Calculated reaction energies (electronic energies, gas phase; relative to separate molecules; ±0.5 kcal/mol)

C1=[N:1][C@H]2[CH:2]=C[C@H:3]2[N:4]=1>>C([N:1]1[C@H]2[C@@H:2]1C=[CH:3]2)#[N:4]
broken C3-N4; formed N1-C2
energy change -18.7 kcal/mol

C1=C[C@H:3]2N=[C:1]=N[C@@H:2]12>>C1=C[CH:3]2N=[C:1]2N=[CH:2]1
broken C2-C3; formed C1-C3
energy change -39.4 kcal/mol

CC(N(C)[SiH2][SH:2])=[C:1]=O>>C/C(=[N+](/C)[SiH2][S-:2])[CH:1]=O
broken S2-H3; formed C1-H3
energy change +3.4 kcal/mol

CC(=C=O)[N:1](C)[SiH2][SH:2]>>CC(=C=O)[NH+:1](C)[SiH2][S-:2]
broken S2-H3; formed N1-H3
energy change +11.8 kcal/mol

CC(N([SiH2]S)[CH3:2])=[C:1]=O>>C/C([N+]([SiH2]S)=[CH2:2])=[CH:1]\[O-]
broken C2-H3; formed C1-H3
energy change +12.1 kcal/mol

CC(N(C)[SiH2][SH:3])=[C:1]=[O:2]>>CC1=[C:1]([OH:2])[S:3][SiH2]N1C
broken S3-H4; formed C1-S3, O2-H4
energy change -11.6 kcal/mol

C[C@H:1]1[C@@H:2]2CC[C@:3]12[Br:4]>>C[CH:1]([C:3]1=[CH:2]CC1)[Br:4]
broken C1-C2, C3-Br4; formed C1-Br4
energy change -7.3 kcal/mol

C[C@H]1[C@@H:1]2[CH2:2][CH2:3][C@:4]12Br>>CC([CH:1]=[CH2:2])[C:4](Br)=[CH2:3]
broken C1-C4, C2-C3
energy change -10.1 kcal/mol

Br[C@]12CC[C@H:3]1[C@@H:2]2[CH3:1]>>BrC1([CH:2]=[CH2:1])CC[CH2:3]1
broken C1-H4, C2-C3; formed C3-H4
energy change -8.0 kcal/mol

N=C(NCN)[SH:3].O=C1CP1[CH:2]=[CH2:1]>>N=C(NCN)[S:3][CH2:1][CH2:2]P1CC1=O
broken S3-H4; formed C1-S3, C2-H4
energy change -22.5 kcal/mol